[1,2] hydrogen shift, calculated (electronic energies, gas phase; closed-shell steps only; machine-learned potential)

(reaction energy; kcal/mol)
CC1(C)SC(CS)=C1S → CC1(C)[S+]=C(CS)C1[S-]: 37.7 ± 2.1
CC(C)C(=N)SS → CC(C)C(=N)[SH]=S: 22.9 ± 0.5
CC(=O)O/N=C\O → CC(=O)ON[C]O: 30.8 ± 0.5
C#CC(=O)C1=C(C(N)OC)C1 → C#C/C([O-])=C1\CC1C(=[NH2+])OC: 0.9 ± 0.8
C=C1CCN=C1B(C)C → C=C1CC=[NH+]C1=[B-](C)C: 12.8 ± 0.6
CCN/C(=N/S)C(C)(C)F → CCN/C(=[NH+]/[S-])C(C)(C)F: 4.0 ± 0.7